Calculated reactions, lowest barriers found (gas phase, no zero-point energy; reactants and products apart; closed-shell steps only; from a machine-learned potential)

reaction, barrier, reaction energy (kJ/mol)
C=C1COCC1CC(=O)Cl -> C=C1COCC1C=C=O.Cl | 196 ± 3 | +124 ± 3
C=C1COCC1CC(=O)Cl -> O=CCC1COC=C1CCl | 255 ± 3 | +27 ± 3
C=C1COCC1CC(=O)Cl -> Cl[C@H]1C[C@@H]2COC=C2CO1 | 267 ± 3 | +17 ± 3
C=C1COCC1CC(=O)Cl -> C[C@]12COC[C@H]1C=C(Cl)O2 | 296 ± 3 | +16 ± 3
C=C1COCC1CC(=O)Cl -> Cl[C@]12C[C@@H]3CO[C@H](O1)[C@@H]3C2 | 311 ± 3 | -51 ± 3
C=C1COCC1CC(=O)Cl -> C=C(C)C(C=O)CC(=O)Cl | 321 ± 9 | -15 ± 3
C=C1COCC1CC(=O)Cl -> C=C1COCC1/C=C(\O)Cl | 339 ± 3 | +79 ± 3
CCCC/C(N)=C/O[SiH3] -> C=C(N)CO[SiH3].C=CC | 253 ± 3 | +107 ± 3
CCCC/C(N)=C/O[SiH3] -> CCCCC(N)/C=[O+]/[SiH2-] | 295 ± 3 | +226 ± 9
CCCC/C(N)=C/O[SiH3] -> CCCCC(=N)C=O.[SiH4] | 336 ± 3 | +171 ± 3
CCCC/C(N)=C/O[SiH3] -> CCCCC(=N)CO[SiH3] | 357 ± 3 | -3 ± 3
CNC1(F)CCCN1O -> CNC1=[N+]([O-])CCC1.F | 42 ± 3 | +53 ± 3
CNC1(F)CCCN1O -> CNC1(F)CCC=N1.O | 331 ± 3 | -110 ± 3
C1=NN2ON2S1.C=C(O)OCF -> O=C(CC1N=NN(O)S1)OCF | 9 ± 4 | -338 ± 4
C1=NN2ON2S1.C=C(O)OCF -> O=C(CC1NN2ON2S1)OCF | 42 ± 4 | -182 ± 4
C=CSC(F)F.N=C/C=C\F -> FC=C=CNCCSC(F)F | 215 ± 3 | -3 ± 3
C=CSC(F)F.N=C/C=C\F -> CC(NC=C=CF)SC(F)F | 228 ± 3 | -7 ± 3
N=NC1=CCO1 -> C=CC(=O)N=N | 110 ± 2 | -120 ± 2
N=NC1=CCO1 -> N=[N+]=C=CC[O-] | 250 ± 9 | +225 ± 9
C=C=NSC(=S)C(NC)OC -> CNC(OC)C(=S)SCC#N | 62 ± 3 | -131 ± 3
C=C=NSC(=S)C(NC)OC -> C=C=NS/C(S)=C/NC.C=O | 167 ± 3 | +54 ± 3
C=C=NSC(=S)C(NC)OC -> C/N=C/OC.C=C=NSC=S | 228 ± 3 | +50 ± 3
C=C=NSC(=S)C(NC)OC -> C=C=NSC(=S)/C=N\C.CO | 235 ± 3 | +77 ± 3
C=C=NSC(=S)C(NC)OC -> C=C=NS/C(S)=C(/NC)OC | 258 ± 4 | +4 ± 3
CCSC1=CS1.FCC1CC=N1 -> CCSC12[CH-][S+]1N1C(CF)CC12 | 78 ± 4 | -9 ± 4